Addition: 5 computed examples (gas phase, no zero-point energy; relative to separate molecules; closed-shell steps only; machine-learned potential, ±0.8 kcal/mol)

reaction energy in kcal/mol
C=C(N)C#CN.N#CSB1SS1 → C=C(N)C(=C=N)C(=N)SB1SS1: -29.9
N#CC(N)=S.NC1=CCC1P → N#C[C@](N)(S)[C@]1(N)C=C[C@H]1P: -4.8
C#CCCN=C.CC(O)/C=C/O → C=NCCC(=C)[C@H](C=O)[C@@H](C)O: -43.3
C=CSCCF.NCCNO → NCCN(O)CCSCCF: -18.9
CC1OCP1.NC(=S)C#CF → CC1OCP1SC(N)=C=CF: -39.1